Loss of ethylene: 12 computed examples (gas phase, no zero-point energy; products apart; closed-shell steps only; machine-learned potential, ±3 kJ/mol)

(barrier, reaction energy; kJ/mol)
C=CC(C=O)(CC)C(=S)OC>>C=C.C=C/C(C=O)=C(\S)OC  233  153
C[C@@H]1[C@@H](C)N1CO>>C/C=N\CO.C=C  361  59
CCN(C=S)CC>>C=C.CCNC=S  369  97
CCC/N=C(\C)OC>>C=C.C=NC(C)OC  287  167
CCN(S)C(C)NC>>C=C.CNC(C)NS  312  93
CCC/C(=N/CC)OC>>C=C.CCCC(=N)OC  310  62
CCC(C)(C#CF)CCl>>C=C.CC(=C=CF)CCl  222  55
CCN(C)C(=S)CO>>C=C.CNC(=S)CO  363  87
CCC(=N)N(O)CC>>C=C.CCC(=N)NO  339  101
C=CC(C=O)(CC)C(=S)OC>>C/C=C(\C=O)C(=S)OC.C=C  241  96
C=C(SCC)/C(O)=N\C>>C/N=C(/O)C(C)=S.C=C  195  99
CCC(=C=NCO)C#N>>C=C.N=C=C=C=NCO  315  228